Lowest calculated barriers found (gas phase, no zero-point energy; reactants and products apart; closed-shell steps only; machine-learned potential)

CCN/C(O)=C/OC
* CC[NH2+]/C([O-])=C/OC, barrier 35.3 ± 0.6 kcal/mol, energy change 16.7 ± 0.6 kcal/mol
* C=C.COCC(=N)O, barrier 48.8 ± 0.6 kcal/mol, energy change 3.7 ± 0.6 kcal/mol
* CC/N=C(\O)COC, barrier 55.0 ± 0.6 kcal/mol, energy change -11.8 ± 0.6 kcal/mol

C/N=C(\F)CSN
* CN=C=CSN.F, barrier 52.8 ± 0.5 kcal/mol, energy change 26.1 ± 0.5 kcal/mol
* CNC1(F)CSN1, barrier 53.4 ± 0.5 kcal/mol, energy change 9.6 ± 0.5 kcal/mol
* CN/C(F)=C\SN, barrier 62.8 ± 0.5 kcal/mol, energy change 6.5 ± 0.5 kcal/mol
* C/N=C(\F)C=S.N, barrier 71.3 ± 2.1 kcal/mol, energy change 10.9 ± 0.5 kcal/mol
* CF.N#CCSN, barrier 89.5 ± 0.5 kcal/mol, energy change 11.2 ± 0.5 kcal/mol

C#CC(C)(OC)O/C(Cl)=C\O
* COC(C)=C=CC(O)C(=O)Cl, barrier 21.5 ± 0.8 kcal/mol, energy change -28.2 ± 0.8 kcal/mol
* C#CC(=C)OC.O=C(Cl)CO, barrier 31.4 ± 0.8 kcal/mol, energy change -0.7 ± 0.8 kcal/mol
* C=C=C(C)O/C(Cl)=C\O.C=O, barrier 54.9 ± 0.8 kcal/mol, energy change 16.4 ± 0.8 kcal/mol
* C#CC(=C)O/C(Cl)=C\O.CO, barrier 73.3 ± 0.8 kcal/mol, energy change 21.4 ± 0.8 kcal/mol

Cl/C=C1\C=CN1.O=C(Cl)C1CN1
* O[C@@](Cl)([C@H]1C=N/C1=C/Cl)[C@@H]1CN1, barrier 26.2 ± 0.8 kcal/mol, energy change -14.9 ± 0.8 kcal/mol
* Cl[C@H]1O[C@@](Cl)([C@H]2CN2)[C@H]2C=C1N2, barrier 36.0 ± 0.9 kcal/mol, energy change 23.1 ± 0.8 kcal/mol

CC1(F)CCN1.N#C/N=C(\Cl)Br
* CC1(F)CC[NH+]1C(Cl)(Br)[N-]C#N, barrier 5.7 ± 0.8 kcal/mol, energy change 0.9 ± 0.8 kcal/mol
* C[C@]1(F)NC[C@@H]1C(=N)/N=C(\Cl)Br, barrier 88.7 ± 0.8 kcal/mol, energy change -20.2 ± 0.8 kcal/mol

C=C1SC=CCC1=S
* C=C=C1CC(C=S)S1, barrier 60.5 ± 0.6 kcal/mol, energy change 33.9 ± 0.6 kcal/mol
* C=CC1SC(=C)C1=S, barrier 69.7 ± 2.1 kcal/mol, energy change 14.8 ± 0.6 kcal/mol
* Cc1[s+]cccc1[S-], barrier 70.7 ± 0.6 kcal/mol, energy change -7.5 ± 0.6 kcal/mol
* C=CC1CC(=C=S)S1, barrier 72.6 ± 0.6 kcal/mol, energy change 25.6 ± 0.6 kcal/mol
* C=C=C=S.C=CC=S, barrier 75.3 ± 2.1 kcal/mol, energy change 57.7 ± 0.6 kcal/mol

C#C[C@H](O)[C@@H](C)P
* CC1PCC=C1O, barrier 49.5 ± 2.1 kcal/mol, energy change -42.0 ± 0.5 kcal/mol
* C#C.CC(P)C=O, barrier 75.1 ± 0.5 kcal/mol, energy change 13.5 ± 0.5 kcal/mol
* C#CC=O.CCP, barrier 89.2 ± 0.5 kcal/mol, energy change 16.8 ± 0.5 kcal/mol

CC#CCONCC
* C=C=CC.CCN=O, barrier 43.4 ± 0.7 kcal/mol, energy change 17.0 ± 0.6 kcal/mol
* CC#CCO.CC=N, barrier 58.7 ± 0.6 kcal/mol, energy change -21.6 ± 0.6 kcal/mol
* CC#CC=O.CCN, barrier 70.4 ± 0.6 kcal/mol, energy change -25.5 ± 0.6 kcal/mol
* C=C.CC#CCON, barrier 76.4 ± 0.6 kcal/mol, energy change 24.1 ± 0.6 kcal/mol
* CC#CCOCNC, barrier 87.0 ± 0.6 kcal/mol, energy change -26.2 ± 0.6 kcal/mol